Calculated reactions, lowest barriers found (gas phase, no zero-point energy; relative to the pair in contact; from a machine-learned potential, ±3 kJ/mol)

Reactions of C#CCN=C=S.CC(=O)[O-]
→ C#CC/N=C(/[S-])OC(C)=O: activation energy 38 kJ/mol, reaction energy 17 kJ/mol